Calculated reactions (electronic energies, gas phase; closed-shell steps only; from a machine-learned potential)

{"reactant": "CC(C)PC(C)CF", "reactions_kcal_mol": [{"product": "C=C(C)PC(C)C.F", "barrier": 59.9, "error": 0.6, "type": "loss of hydrogen fluoride"}, {"product": "CC(C)P1CC1C.F", "barrier": 64.1, "error": 0.6, "type": "loss of hydrogen fluoride"}, {"product": "C/C=P/C(C)C.CF", "barrier": 85.2, "error": 0.6, "type": "loss of fluoromethane"}, {"product": "C/C=P\\C(C)C.CF", "barrier": 86.1, "error": 0.6, "type": "loss of fluoromethane"}, {"product": "C.C/C=P\\C(C)CF", "barrier": 91.6, "error": 2.1, "type": "loss of methane"}, {"product": "C.CC(C)/P=C\\CF", "barrier": 93.0, "error": 2.1, "type": "loss of methane"}]}

{"reactant": "CCC1C2=C(OC(C)=S)P21", "reactions_kcal_mol": [{"product": "CC/C=C1P=C/1OC(C)=S", "barrier": 21.8, "error": 2.1, "type": "ring opening"}, {"product": "CC[C@H]1P=C2OC(=S)C[C@@H]21", "barrier": 25.6, "error": 0.7}, {"product": "CC[C@H]1P2C(=O)[C@]12C(C)=S", "barrier": 31.1, "error": 0.7, "type": "[1,3] shift of a group"}, {"product": "CCC1=C2C(OC(C)=S)=[PH]12", "barrier": 45.9, "error": 0.8, "type": "[1,4] hydrogen shift"}]}

{"reactant": "C=C/N=C(\\NO)C(C)C", "reactions_kcal_mol": [{"product": "CC(C)C(=N)/N=C\\CO", "barrier": 50.2, "error": 2.1, "type": "[1,5] shift of a group"}, {"product": "CC(C)C1=NCCON1", "barrier": 56.2, "error": 2.1}]}

{"reactant": "C/C=C1\\NCCCO1", "reactions_kcal_mol": [{"product": "CCC1=NCCCO1", "barrier": 55.7, "error": 0.6, "type": "[1,3] hydrogen shift"}, {"product": "C=CCNC(=O)CC", "barrier": 63.7, "error": 0.6}, {"product": "CC=C=NCCCO", "barrier": 71.2, "error": 0.6}, {"product": "C=CCN/C(O)=C\\C", "barrier": 77.9, "error": 0.6}]}

{"reactant": "C/C(=C/CN)SCS", "reactions_kcal_mol": [{"product": "C=S.CC(=S)CCN", "barrier": 32.4, "error": 0.6}, {"product": "C/C(S)=C/CN.C=S", "barrier": 44.4, "error": 0.6}, {"product": "C[C@H]1SCS[C@H]1CN", "barrier": 54.5, "error": 0.6}]}

{"reactant": "O=NCN1CCO1", "reactions_kcal_mol": [{"product": "C=NCCON=O", "barrier": 29.0, "error": 2.1}, {"product": "C=NCN=O.C=O", "barrier": 36.1, "error": 2.1, "type": "retro-[2+2] cycloaddition"}, {"product": "C1=NOC1.C=NO", "barrier": 39.4, "error": 0.5}, {"product": "O=NCN1[CH-]C[OH+]1", "barrier": 96.5, "error": 0.5, "type": "hydrogen shift"}]}